Substituent effects on [R]C(C)Cl, calculated (gas phase, no zero-point energy; closed-shell steps only; lowest routes found)

R = ethyl: CCC(C)Cl → CCCCCl

barrier, kcal/mol
CC(Cl)CCO → OCCCCCl: 66.6 ± 0.5
CC(Cl)CO → OCCCCl: 69.5 ± 0.4
CC(Cl)C1CC1 → ClCCC1CC1: 69.9 ± 0.5
C=CC(C)Cl → C=CCCCl: 72.8 ± 0.4
CC(Cl)C(N)=O → NC(=O)CCCl: 73.5 ± 0.4
COC(C)Cl → COCCCl: 73.5 ± 0.4
CCC(C)Cl → CCCCCl: 73.5 ± 0.4
CC(Cl)CN → NCCCCl: 73.6 ± 0.4
C[C@@H](Cl)[C@H]1CO1 → ClCCC1CO1: 73.7 ± 0.5
CC(O)Cl → OCCCl: 74.5 ± 0.3
CC(Cl)c1ccncc1 → ClCCc1ccncc1: 74.7 ± 0.7
CC(C)Cl → CCCCl: 74.8 ± 0.3
C=CCC(C)Cl → C=CCCCCl: 74.8 ± 0.4
CC#CC(C)Cl → CC#CCCCl: 75.4 ± 0.5
CC(=O)C(C)Cl → CC(=O)CCCl: 76.4 ± 0.4
CC(=O)CC(C)Cl → CC(=O)CCCCl: 76.6 ± 0.5
CC(=O)OC(C)Cl → CC(=O)OCCCl: 77.0 ± 0.5
C#CCC(C)Cl → C#CCCCCl: 77.2 ± 0.4
CC(Cl)C=O → O=CCCCl: 78.2 ± 0.4
C#CC(C)Cl → C#CCCCl: 78.3 ± 0.4
CC(Cl)CCl → ClCCCCl: 78.4 ± 0.4
COC(=O)C(C)Cl → COC(=O)CCCl: 78.4 ± 0.5
CC(Cl)CF → FCCCCl: 78.8 ± 0.4
CC(Cl)C(F)F → FC(F)CCCl: 81.1 ± 0.4
CC(Cl)OC(F)(F)F → FC(F)(F)OCCCl: 81.2 ± 0.6
CC(Cl)Cl → ClCCCl: 82.5 ± 0.3
CC(F)Cl → FCCCl: 84.1 ± 0.3